Calculated reactions (gas phase, electronic energies; products apart; machine-learned potential, ±0.5 kcal/mol)

reactant: C/C(=C/[CH3:1])[CH:2](F)[Br:3]
product: C/C(C=[CH2:1])=[CH:2]/F.[BrH:3]
bonds: broken C1–H4, C2–Br3; formed Br3–H4
reaction energy: 17.7 kcal/mol
barrier: 44.4 kcal/mol

reactant: C/C(=C/[CH3:1])[CH:2](Br)[F:3]
product: C/C(C=[CH2:1])=[CH:2]/Br.[FH:3]
bonds: broken C1–H4, C2–F3; formed F3–H4
reaction energy: 10.7 kcal/mol
barrier: 70.9 kcal/mol

reactant: C/C(=[CH:1]/C)[CH:2](Br)[F:3]
product: C/C([CH:1](C)[F:3])=[CH:2]/Br
bonds: broken C2–F3; formed C1–F3
reaction energy: 2.3 kcal/mol
barrier: 73.5 kcal/mol

reactant: C/[C:2](=C/[CH3:1])C(F)Br
product: C[C@H:2](C=[CH2:1])[C@H](F)Br
bonds: broken C1–H3; formed C2–H3
reaction energy: 2.2 kcal/mol
barrier: 85.0 kcal/mol


reactant: Oc1cc[n:1]c([OH:2])n1
product: Oc1cc[nH:1]c(=[O:2])n1
bonds: broken O2–H3; formed N1–H3
reaction energy: 0.0 kcal/mol
barrier: 38.0 kcal/mol

reactant: Oc1nccc([OH:2])[n:1]1
product: Oc1nccc(=[O:2])[nH:1]1
bonds: broken O2–H3; formed N1–H3
reaction energy: -0.7 kcal/mol
barrier: 38.1 kcal/mol

reactant: Oc1nc[cH:1]c([OH:2])n1
product: OC1=NC(=[O:2])[CH2:1]C=N1
bonds: broken O2–H3; formed C1–H3
reaction energy: 21.6 kcal/mol
barrier: 73.1 kcal/mol